Loss of ammonia, calculated (gas phase, no zero-point energy; products apart; closed-shell steps only; from a machine-learned potential)

barrier, reaction energy in kJ/mol
C=C(C)C(N)(O)C(C)(C)N | C=C(C)C(=O)C(C)(C)N.N | 163 ± 3 | 35 ± 3
C=CC(C#N)NCN | C=CC(C#N)N=C.N | 213 ± 2 | 60 ± 2
CNC(N)(N)CC(=S)C(N)=O | CNC(=N)CC(=S)C(N)=O.N | 225 ± 3 | 17 ± 3
CC1(C)CCCC(N)(N)C1 | CC1(C)CCCC(=N)C1.N | 241 ± 3 | 42 ± 3
CNC(N)(N)CC(=S)C(N)=O | C/N=C(/N)CC(=S)C(N)=O.N | 260 ± 3 | 28 ± 3
CSC(C)C(C)(C)ON | CSC(C)(C)C(C)=O.N | 267 ± 9 | -155 ± 3
NC1OCC=C1F | Fc1ccoc1.N | 274 ± 2 | 17 ± 2
C[C@@H](F)[C@H](N)CCl | CC(F)/C=C/Cl.N | 290 ± 2 | 78 ± 2
CC(CCN)CNO | C=CC(C)CNO.N | 291 ± 2 | 58 ± 2
C[C@@H]1CC[C@@H](N)C1 | CC1CC=CC1.N | 299 ± 2 | 58 ± 2
COC(C)(N)C(C)(C)S | CSC(C)(C)C(C)=O.N | 306 ± 3 | -21 ± 3
CC#CC(C)(C)ON | CC#CC(=O)CC.N | 306 ± 9 | -141 ± 2